Calculated relative energies of isomers, kcal/mol (gas phase, no zero-point energy; best shapes found; from a machine-learned potential, ±0.6 kcal/mol)

CCC1C(=N)NC1(C)C < CCC(=C=N)C(C)(C)N < CCC1(C=N)NC1(C)C < CCC1(C(C)(C)N)C=N1
0.0, 14.1, 14.4, 29.0

C[C@H]1C[C@@H]2CO[C@@]1(F)O2 < C[C@]12C[C@H](CO1)O[C@H]2F < C[C@]1(C(=O)F)C[C@@H]1CO < C/C(CCC=O)=C(/O)F < CC1=C(F)OC(CO)C1
0.0, 3.2, 4.8, 7.0, 12.8

B1O[C@@H]2C[C@H]1C2 < C=CCC1BO1 < C1[BH-]2C3CC1[O+]23
0.0, 18.6, 38.2

BC(C)(C)C(=O)OC < BC(C)(C=O)COC < [BH3-]C1(C)COCC1=[OH+] < [BH3-]C(C)(C#[O+])COC
0.0, 27.0, 31.0, 39.0